Calculated reaction energies (gas phase, electronic energies; products apart; closed-shell steps only; from a machine-learned potential)

# CC1C=CN(C)O1

| product | reaction energy (kJ/mol) |
|---|---|
| C/N=C\CC(C)=O | -154 ± 2 |

# CCC[C@@H](SN)[C@@](C)(N)CC

| product | reaction energy (kJ/mol) |
|---|---|
| C.CCCC(SN)C(=N)CC | +40 ± 3 |
| C.CCC/C(SN)=C(/N)CC | +49 ± 3 |
| CC.CCCC(SN)C(C)=N | +50 ± 3 |

# CCC(C)F

| product | reaction energy (kJ/mol) |
|---|---|
| C=CCC.F | +74 ± 2 |
| C/C=C/C.F | +63 ± 2 |
| C/C=C\C.F | +68 ± 2 |
| CC1CC1.F | +98 ± 2 |
| CC(C)CF | +13 ± 1 |
| C=CC.CF | +129 ± 1 |

# CP(CS)SS

| product | reaction energy (kJ/mol) |
|---|---|
| C[PH]1(SS)CS1 | +97 ± 2 |
| CP(S)CSS | +5 ± 2 |
| C=S.CPSS | +140 ± 2 |
| CSP(S)CS | -16 ± 2 |
| C=PCS.SS | +189 ± 2 |

# N#CCCC(=O)S

| product | reaction energy (kJ/mol) |
|---|---|
| N#CCCC(O)=S | +10 ± 2 |
| N=C1CCC(=O)S1 | -23 ± 2 |
| N#CCC=C=O.S | +140 ± 2 |
| N#CC/C=C(/O)S | +78 ± 2 |
| CCC#N.O=C=S | -33 ± 2 |
| N=C=CCC(=O)S | +111 ± 2 |

# C/C=C(\CN)CC(N)=S

| product | reaction energy (kJ/mol) |
|---|---|
| C/C=C1\CNC(N)(S)C1 | +27 ± 3 |
| C/C=C(\CN)CC(=N)S | +52 ± 3 |
| C=C[C-](C[NH3+])CC(N)=S | +204 ± 3 |
| C=C(CC)CN.N=C=S | +85 ± 3 |
| C[C@@H]1NC(=S)C[C@H]1CN | -54 ± 3 |
| C/C=C(/C)CN.N=C=S | +82 ± 3 |

# C[C@H](Cl)[C@]1([C@@H](C)F)CS1

| product | reaction energy (kJ/mol) |
|---|---|
| C[C@H](Cl)/C(=C/S)[C@@H](C)F | +15 ± 3 |
| C[C@H](Cl)/C(=C\S)[C@@H](C)F | +14 ± 3 |
| C=C[C@]1([C@@H](C)F)CS1.Cl | +85 ± 3 |
| C/C(F)=C(\CS)C(C)Cl | +10 ± 3 |
| C=C[C@@]1([C@H](C)Cl)CS1.F | +65 ± 3 |
| C/C(Cl)=C(\CS)C(C)F | +14 ± 3 |
| C[C@H](Cl)CC(=S)[C@@H](C)F | -1 ± 3 |

# CN[C@@H](N)[C@H](P)Cl

| product | reaction energy (kJ/mol) |
|---|---|
| CNC(N)C=P.Cl | +79 ± 2 |
| CN.N=CC(P)Cl | +83 ± 2 |
| C/N=C/C(P)Cl.N | +52 ± 2 |
| CN/C(N)=C/P.Cl | +19 ± 2 |
| CN/C=C(/P)Cl.N | +39 ± 2 |
| C/N=C\C(P)Cl.N | +68 ± 2 |